[R]COC(=O)OC with hydrogen sulfide (addition): calculated barriers for 11 substituents R (gas phase, no zero-point energy; relative to separate molecules; lowest routes found; machine-learned potential, ±0.6 kcal/mol)

R = carboxy: COC(=O)OCC(=O)O.S → COC(O)(S)OCC(=O)O

R,barrier / kcal/mol,reaction energy / kcal/mol
trifluoromethoxy,41,12
silyl,38,13
methoxycarbonyl,40,13
ethyl,38,13
carboxy,39,14
H,38,13
isopropyl,37,13
propargyl,39,12
methyl,37,13
chloromethyl,39,13
hydroxy,38,15